Isomers by computed energy, kcal/mol (gas phase, electronic energies; best shapes found; from a machine-learned potential, ±0.5 kcal/mol)

N=NC(F)(Cl)C(=S)Br  0.0
FC1(Cl)[N-]N[S+]=C1Br  17.9
F[C@]1(Cl)N=[NH+][C@]1([S-])Br  29.6

---

C=NC(=C)O[SiH3]  0.0
C=NC(=O)C[SiH3]  6.6
C=N/C(O)=C/[SiH3]  18.6